Lowest calculated barriers found (electronic energies, gas phase; reactants and products apart; closed-shell steps only; ±0.9 kcal/mol)

**C1CSONO1.Cl[C@H]1[C@H]2CNN12**
- SONOCCN1C[C@@H]2[C@H](Cl)N21: barrier 72.7 kcal/mol   energy change -2.6 kcal/mol

**C=NCN1[S+]2[CH-]C12F.NSC(O)Br**
- C=NCN1SCC1(F)Br.NSC=O: barrier 13.9 kcal/mol   energy change -19.3 kcal/mol